Isomers, calculated energies in kJ/mol (gas phase, electronic energies; best shapes found; machine-learned potential, ±2 kJ/mol)

isomer,energy
CCC1(C)C=C(F)C(C)=N1,0
C/C=C(C)/C=C(/F)C(C)=N,86
CCC(C)=C=C(F)C(C)=N,121
CCC#C/C(F)=C(/C)NC,172

---

isomer,energy
C=C/C=C/C(=C)C#N,0
C=C/C=C\C(=C)C#N,14
C=CC1C=C(C#N)C1,60
N#CC1=C[C@@H]2CC[C@H]12,79
C=C=CCC(=C)C#N,81
C=CC1=CC(=C=N)C1,153

---

isomer,energy
C=NC(=O)NC(O)F,0
CN1OC(F)NC1=O,97
CN1OC(F)N=C1O,153
CN(OC=N)C(=O)F,159
CN(O)C(=O)/N=C/F,162
COC1=NOC(F)N1,170
C[NH+]1O[C-](F)NC1=O,408

---

isomer,energy
O=C1C[C@H]2C[C@](F)(C2)O1,0
O=C1C[C@@H]2C[C@@H](F)[C@@H]2O1,14
C=C(F)/C=C/CC(=O)O,15
O=C(O)CC1C=C(F)C1,54
O[C@@H]1C[C@H]2C=C(F)[C@H]2O1,136
C=C(O)OC1(F)C=CC1,184